Calculated start, saddle point and product (gas phase, electronic energies; from a machine-learned potential, ±0.02 eV)

CC/C=C\CCl.C[S-] → CC/C=C\CSC.[Cl-] (substitution at carbon)

Start (Å)
C 0.04 -2.06 0.44
C -0.57 -1.35 1.40
C -0.61 0.13 1.48
Cl -2.35 0.67 1.50
C 0.78 -1.51 -0.74
C -0.07 -1.58 -2.01
H -0.03 -3.14 0.52
H -1.09 -1.88 2.19
H -0.11 0.65 0.65
H -0.20 0.50 2.42
H 1.08 -0.48 -0.58
H 1.69 -2.10 -0.89
H 0.49 -1.20 -2.86
H -0.96 -0.97 -1.89
H -0.39 -2.61 -2.23
C 0.48 3.35 0.15
S 1.56 2.06 -0.57
H 1.04 4.27 0.35
H -0.34 3.60 -0.52
H 0.04 3.02 1.10

Saddle point (Å), 0.27 eV above the start
C 0.15 -1.82 -0.06
C -0.32 -1.12 0.98
C -0.67 0.31 0.96
Cl -2.78 0.21 0.64
C 0.46 -1.23 -1.40
C -0.72 -1.33 -2.37
H 0.32 -2.88 0.08
H -0.52 -1.63 1.92
H -0.46 0.89 0.08
H -0.75 0.83 1.89
H 0.76 -0.19 -1.27
H 1.33 -1.75 -1.83
H -0.48 -0.90 -3.34
H -1.59 -0.81 -1.95
H -1.01 -2.37 -2.52
C 1.31 2.75 1.64
S 1.84 1.03 1.39
H 2.16 3.43 1.57
H 0.58 3.05 0.89
H 0.85 2.89 2.62

Product (Å), -1.39 eV from the start
C 0.64 -1.82 -0.20
C 0.64 -1.19 0.98
C 0.18 0.21 1.21
Cl -1.18 2.19 -1.42
C 0.16 -1.25 -1.50
C -1.27 -1.66 -1.81
H 0.98 -2.85 -0.21
H 1.01 -1.73 1.86
H -0.29 0.65 0.33
H -0.54 0.24 2.03
H 0.21 -0.16 -1.50
H 0.82 -1.60 -2.30
H -1.57 -1.29 -2.79
H -1.95 -1.22 -1.07
H -1.39 -2.75 -1.79
C 0.73 2.85 1.61
S 1.59 1.27 1.67
H 1.47 3.63 1.74
H 0.23 2.95 0.65
H -0.00 2.91 2.42

Changing bonds at start, saddle and product (Å; atoms numbered as listed): C3-Cl4 1.82, 2.14, 3.56; C3-S17 3.56, 2.65, 1.82